Ring closure (ring of 4), calculated reaction energy (electronic energies, gas phase; closed-shell steps only; ±0.5 kcal/mol)

(reaction energy; kcal/mol)
C=C(F)C(=C)CC(C)C → CC(C)CC1=C(F)CC1: +8.1
C=C(C)C(=O)S → CC1=C(S)OC1: +33.9
C/C=C(\[SiH3])C=N → CC1NC=C1[SiH3]: +17.3
C=C1CC1=C=S → S=C1CC2=C1C2: +49.3
C/C=C1/CPSC(C)=N1 → C[C@@H]1C2=N[C@@]1(C)SPC2: +35.5
C=C(CC)/C(=C/O)C(C)C → CCC1=C(C(C)C)C(O)C1: +4.0
CN/C=C(\C#CF)SC → CN/C=C1\[C-]=C(F)[S+]1C: +43.7
C/C=N/C=N/C → CC1N=CN1C: +12.1
N=C=NC(=C=O)CF → N=C1N=C(CF)C1=O: +3.8
C=CCC/C(=C/C)N=C → C=CCCC1=NCC1C: +0.7